Easiest reactions found, calculated (electronic energies, gas phase; reactants and products apart; closed-shell steps only)

From CC[C@@H](C#N)[C@@H](C)[SiH3]
  C=C[SiH3].CCC=C=N   activation energy 295 ± 2 kJ/mol, ΔE = 211 ± 2 kJ/mol
  C=C.CC([SiH3])C=C=N   activation energy 300 ± 2 kJ/mol, ΔE = 220 ± 2 kJ/mol  (loss of ethylene)
  CC[C@H]1C=N[SiH2][C@@H]1C   activation energy 322 ± 2 kJ/mol, ΔE = -52 ± 2 kJ/mol

From C=C1N=C=C(CS)O1
  C=C1N=CC2(CS2)O1   activation energy 15 ± 9 kJ/mol, ΔE = -249 ± 9 kJ/mol
  CC1=N[C]C2(CS2)O1   activation energy 185 ± 9 kJ/mol, ΔE = -58 ± 9 kJ/mol

From C=C1CP[C@@H](C)C[C@@H]1Cl
  C=C(C)C(Cl)CC(C)=P   activation energy 251 ± 3 kJ/mol, ΔE = 98 ± 3 kJ/mol
  C=C1C=CC(C)PC1.Cl   activation energy 251 ± 3 kJ/mol, ΔE = 75 ± 3 kJ/mol  (loss of hydrogen chloride)
  C=C(CP)C(Cl)/C=C/C   activation energy 420 ± 3 kJ/mol, ΔE = 110 ± 3 kJ/mol

From F[C@@H]1C[C@H](Br)N=CO1
  F[C@@H]1CC=N[C@H](Br)O1   activation energy 181 ± 2 kJ/mol, ΔE = 26 ± 2 kJ/mol  ([1,3] shift of a group)
  Br.FC1C=CN=CO1   activation energy 207 ± 2 kJ/mol, ΔE = 64 ± 2 kJ/mol  (loss of hydrogen bromide)
  C=CF.O=C/N=C\Br   activation energy 240 ± 2 kJ/mol, ΔE = 149 ± 2 kJ/mol  (retro-[4+2] cycloaddition)
  C=CF.O=C/N=C/Br   activation energy 241 ± 2 kJ/mol, ΔE = 163 ± 2 kJ/mol  (retro-[4+2] cycloaddition)
  BrC1C=COC=N1.F   activation energy 259 ± 2 kJ/mol, ΔE = 58 ± 2 kJ/mol  (loss of hydrogen fluoride)
  O=CCC(Br)/N=C\F   activation energy 274 ± 2 kJ/mol, ΔE = 45 ± 2 kJ/mol
  O/C=N\C(Br)/C=C/F   activation energy 328 ± 2 kJ/mol, ΔE = 68 ± 2 kJ/mol
  O/C=N\C(Br)/C=C\F   activation energy 349 ± 3 kJ/mol, ΔE = 69 ± 2 kJ/mol

From CNC1(C)PCN=C(N)C1=O
  CNC1(C)PCNC(=N)C1=O   activation energy 202 ± 3 kJ/mol, ΔE = 19 ± 3 kJ/mol  ([1,3] hydrogen shift)
  C/N=C(\C)PC/N=C(/N)C=O   activation energy 334 ± 4 kJ/mol, ΔE = 74 ± 3 kJ/mol

From CN1C=C(F)N1N.CN1[S+]2OC12[O-]
  CN([SH]=O)C(=O)NN1C(F)=CN1C   activation energy 114 ± 4 kJ/mol, ΔE = -84 ± 4 kJ/mol